Calculated relative energies of isomers, eV (gas phase, no zero-point energy; best shapes found)

CC1=C(N)[C@H](S)C[C@@H]1ON  0.00
C[C@H]1C(=N)[C@@H](S)C[C@@H]1ON  0.04 ± 0.03
C=C(ON)C(C)/C(N)=C/S  0.65 ± 0.03
C=C(ON)C(C)C(=N)CS  0.69 ± 0.03

CC#C[SiH](N)CC=N  0.00
N[C@@H]1CC#C[Si@@H](N)C1  0.45 ± 0.02
C=C=C1[C@H](N)C[Si@@H]1N  0.59 ± 0.02
C=C=C([SiH]=N)C(C)N  1.55 ± 0.02
CC#CC(N)C[SiH]=N  1.82 ± 0.02

CC[C@]1(SC)N[C@H](C)CO1  0.00
CC[C@]1(SC)N[C@@H](C)CO1  0.02 ± 0.03
CC/C(=N/C(C)CO)SC  0.18 ± 0.03
C/C=C(\NC(C)CO)SC  0.51 ± 0.03

CCPC(C)C#N  0.00
CC/P=C(/C)C=N  0.72 ± 0.02
CCPC(C)=C=N  0.98 ± 0.02
CCP1=C(C)C=1N  1.23 ± 0.02

NC1=N[C@H]2CCC[C@@H](C1)N2  0.00
CCCC1N=CCC(N)=N1  0.56 ± 0.03
C[C@@H]1CCC[C@H](N=C=N)N1  0.79 ± 0.03
NC1=N[C@H]2CC[CH-][C@@H](C1)[NH2+]2  3.15 ± 0.03

Cc1ccnn1C  0.00
C=C1C=CNN1C  1.52 ± 0.02
C=C1C=C[N-][NH+]1C  2.43 ± 0.02

CN=P(=N)C(C)O  0.00
CC1OP1N(C)N  0.67 ± 0.02
CC(O)P1NN1C  1.06 ± 0.02
C[N-]/[NH+]=P/C(C)O  1.32 ± 0.02

C=CC(=C)C(C)(C)CO  0.00
C[C@H]1C[C@@]12OCC2(C)C  0.60 ± 0.02
CC1C=C1C(C)(C)CO  1.21 ± 0.02

C/C(=C\N)C(=S)CO  0.00
C=C(CN)C(=S)CO  0.61 ± 0.02
CC1(CN)OCC1=S  0.82 ± 0.02
C[C@]12CN[C@@]1(S)CO2  1.32 ± 0.02

CC1=C(Br)C(C)PO1  0.00
C[C@H]1OP2[C@@H](C)[C@]12Br  0.64 ± 0.02
C[C@H]1OP2[C@H](C)[C@]12Br  0.64 ± 0.02
CC(=O)/C(Br)=C(/C)P  0.68 ± 0.02
CC1=[O+][P-][C@H](C)[C@H]1Br  1.09 ± 0.09
C=C=C(Br)C(C)PO  1.22 ± 0.02